Lowest calculated barriers found (gas phase, electronic energies; relative to separate molecules; products apart, ions in contact; closed-shell steps only)

Reactant: CC(N)=C=CS.ClC1NC=CO1
Product: CC(N)=C=CS[C@@H]1CO[C@@H](Cl)N1
Barrier: 37.2 ± 0.8 kcal/mol
Reaction energy: -23.4 ± 0.8 kcal/mol

Reactant: CC(N)=C=CS.ClC1NC=CO1
Product: C[C@@](N)(C#CS)[C@@H]1CO[C@@H](Cl)N1
Barrier: 38.1 ± 0.9 kcal/mol
Reaction energy: -21.1 ± 0.8 kcal/mol

Reactant: CC(N)=C=CS.ClC1NC=CO1
Product: C.NC#CC=S.[Cl-].c1coc[nH+]1
Barrier: 76.6 ± 0.8 kcal/mol
Reaction energy: 0.9 ± 0.8 kcal/mol

Reactant: N=C(/C(O)=C/N)C(O)SN
Product: N=C(C=O)/C(O)=C/N.NS
Barrier: 58.1 ± 0.7 kcal/mol
Reaction energy: 15.3 ± 0.7 kcal/mol

Reactant: N=C(/C(O)=C/N)C(O)SN
Product: N=C=C(O)CN.NSC=O
Barrier: 66.6 ± 0.7 kcal/mol
Reaction energy: 34.3 ± 0.7 kcal/mol

Reactant: C#CN1CC1=C.CCCP(C)O
Product: C=C1CN1C(=C)OP(C)CCC
Barrier: 39.6 ± 0.8 kcal/mol
Reaction energy: -38.7 ± 0.8 kcal/mol

Reactant: C#CN1CC1=C.CCCP(C)O
Product: C=C1CN1[C]COP(C)CCC
Barrier: 52.0 ± 0.8 kcal/mol
Reaction energy: 6.8 ± 0.8 kcal/mol

Reactant: BP[C@@H](C)/C(=C\C)[C@](N)(O)F
Product: BPC(C)/C(=C\C)C(N)=O.F
Barrier: 24.9 ± 0.8 kcal/mol
Reaction energy: -3.2 ± 0.8 kcal/mol

Reactant: BP[C@@H](C)/C(=C\C)[C@](N)(O)F
Product: BPC(C)/C(=C\C)C(=O)F.N
Barrier: 41.7 ± 0.8 kcal/mol
Reaction energy: 2.5 ± 0.8 kcal/mol

Reactant: BP[C@@H](C)/C(=C\C)[C@](N)(O)F
Product: BPC(C)/C(=C\C)C(=N)O.F
Barrier: 43.6 ± 0.8 kcal/mol
Reaction energy: 8.9 ± 0.8 kcal/mol

Reactant: BP[C@@H](C)/C(=C\C)[C@](N)(O)F
Product: BPC(C)/C(=C\C)C(=N)F.O
Barrier: 61.7 ± 0.8 kcal/mol
Reaction energy: 11.9 ± 0.8 kcal/mol

Reactant: BP[C@@H](C)/C(=C\C)[C@](N)(O)F
Product: BP[C@@H](C)[C@@]1(CC)N[C@@]1(O)F
Barrier: 77.1 ± 0.8 kcal/mol
Reaction energy: 20.5 ± 0.8 kcal/mol

Reactant: C=C1C[Si]1(F)P
Product: C=C(C)[Si](F)=P
Barrier: 43.6 ± 0.4 kcal/mol
Reaction energy: -18.5 ± 0.4 kcal/mol

Reactant: CCCOC(S)Cl
Product: CCCOC=S.Cl
Barrier: 26.7 ± 0.5 kcal/mol
Reaction energy: 2.0 ± 0.5 kcal/mol

Reactant: CCCOC(S)Cl
Product: CCCO.S=CCl
Barrier: 39.9 ± 0.5 kcal/mol
Reaction energy: 15.8 ± 0.5 kcal/mol

Reactant: CCCOC(S)Cl
Product: CCCCl.O=CS
Barrier: 60.1 ± 0.5 kcal/mol
Reaction energy: -1.5 ± 0.5 kcal/mol

Reactant: CCCOC(S)Cl
Product: C=CC.OC(S)Cl
Barrier: 69.7 ± 0.5 kcal/mol
Reaction energy: 14.8 ± 0.5 kcal/mol

Reactant: C/N=C/[C@@H]1OCC[C@@H](S)[C@@H]1C
Product: C/N=C/[C@@H]1OCC=C[C@@H]1C.S
Barrier: 72.7 ± 0.8 kcal/mol
Reaction energy: 20.6 ± 0.8 kcal/mol

Reactant: C/N=C/[C@@H]1OCC[C@@H](S)[C@@H]1C
Product: CCC(/C=N/C)OCCC=S
Barrier: 80.7 ± 0.8 kcal/mol
Reaction energy: 19.0 ± 0.8 kcal/mol

Reactant: C/N=C/[C@@H]1OCC[C@@H](S)[C@@H]1C
Product: C=C[C@@H](S)[C@H](C)[C@@H](O)/C=N/C
Barrier: 82.6 ± 0.8 kcal/mol
Reaction energy: 9.9 ± 0.8 kcal/mol

Reactant: C/N=C/[C@@H]1OCC[C@@H](S)[C@@H]1C
Product: C=N/C=C\[C@@H](C)[C@H](S)CCO
Barrier: 93.9 ± 0.8 kcal/mol
Reaction energy: 12.9 ± 0.8 kcal/mol

Reactant: CCC(C)(C)C(Cl)(Cl)N(C)C
Product: CCC(C)(C)/C(Cl)=N/C.CCl
Barrier: 61.7 ± 0.8 kcal/mol
Reaction energy: -1.9 ± 0.8 kcal/mol